Computed reactions, easiest found (gas phase, electronic energies; reactants and products apart; closed-shell steps only; machine-learned potential)

**CC#CC(CC(F)F)OC(C)=O**

| product | reaction energy (kcal/mol) | barrier (kcal/mol) | kind |
|---|---|---|---|
| CC(=O)OC(C)=C=CCC(F)F | 1.8 ± 0.8 | 43.3 ± 0.9 | [3,3] sigmatropic shift |
| C=C(O)OC(C#CC)CC(F)F | 27.4 ± 0.8 | 74.6 ± 0.8 | [1,3] hydrogen shift |
| C=C=O.CC#CC(O)CC(F)F | 38.5 ± 0.8 | 75.0 ± 0.8 | loss of ketene |
| CC1=C=C(CC(F)F)OC1(C)O | 39.0 ± 0.8 | 97.3 ± 2.2 |  |
| CC#CC(O)CC(F)(F)C(C)=O | 12.7 ± 0.8 | 97.6 ± 0.9 |  |

**CCCC(OC(C)=O)[Si](C)(C)C**

| product | reaction energy (kcal/mol) | barrier (kcal/mol) | kind |
|---|---|---|---|
| CC(=O)O.CC/C=C\[Si](C)(C)C | 13.0 ± 0.9 | 49.5 ± 0.8 | loss of acetic acid |
| C=C(O)OC(CCC)[Si](C)(C)C | 27.6 ± 0.8 | 72.9 ± 0.8 | [1,3] hydrogen shift |
| C=C=O.CCCC(O)[Si](C)(C)C | 42.7 ± 0.8 | 77.2 ± 0.8 | loss of ketene |
| CCC[C@@H]1O[C@@](C)(O)C[Si]1(C)C | 9.4 ± 0.8 | 81.6 ± 0.8 |  |

**CC(=O)OC(C)C(=O)O**

| product | reaction energy (kcal/mol) | barrier (kcal/mol) | kind |
|---|---|---|---|
| C[C@@H]1O[C@@](C)(O)OC1=O | 8.7 ± 0.4 | 42.7 ± 0.4 |  |
| C=CC(=O)O.CC(=O)O | 15.3 ± 0.4 | 54.3 ± 0.4 | loss of acetic acid |
| CC(=O)OC(=O)C(C)O | 12.8 ± 0.4 | 55.5 ± 0.4 |  |
| CC1=C(O)OC(C)(O)O1 | 35.2 ± 0.4 | 57.0 ± 0.4 |  |
| C=C(O)OC(C)C(=O)O | 27.6 ± 0.4 | 75.8 ± 0.4 | [1,3] hydrogen shift |
| C=C=O.CC(O)C(=O)O | 38.0 ± 0.4 | 77.5 ± 0.4 | loss of ketene |
| CCOC(C)=O.O=C=O | -5.4 ± 0.4 | 78.2 ± 0.4 | loss of carbon dioxide |

**C[C@@H](F)[C@@H](N)F.C[C@@H]1C[C@@H](S)S1**

| product | reaction energy (kcal/mol) | barrier (kcal/mol) | kind |
|---|---|---|---|
| C=C(F)C(N)F.CCCC(S)S | 9.0 ± 0.8 | 70.3 ± 2.2 |  |

**C[C@H]1[C@@H]2C[C@H]1S2**

| product | reaction energy (kcal/mol) | barrier (kcal/mol) | kind |
|---|---|---|---|
| C/C=C/CC=S | -22.2 ± 0.5 | 40.8 ± 0.4 |  |

**CC(=O)OC(C)C(C)C**

| product | reaction energy (kcal/mol) | barrier (kcal/mol) | kind |
|---|---|---|---|
| C=CC(C)C.CC(=O)O | 18.6 ± 0.4 | 50.7 ± 0.4 | loss of acetic acid |
| CC(=O)O.CC=C(C)C | 15.5 ± 0.4 | 65.6 ± 0.4 | loss of acetic acid |
| C=C(O)OC(C)C(C)C | 27.0 ± 0.4 | 73.5 ± 0.4 | [1,3] hydrogen shift |
| C=C=O.CC(C)C(C)O | 41.3 ± 0.4 | 76.4 ± 0.4 | loss of ketene |
| CC(C)[C@@]1(C)O[C@@]1(C)O | 28.3 ± 0.4 | 92.2 ± 0.4 |  |
| CC(C)=O.CC(C)C=O | 26.3 ± 0.4 | 92.7 ± 0.4 | loss of acetone |